Calculated reaction energies (electronic energies, gas phase; relative to separate molecules; products apart, ions in contact; from a machine-learned potential)

C[Si](C)(Cl)CC=O

| product | reaction energy (kcal/mol) | kind |
|---|---|---|
| C=CO[Si](C)(C)Cl | -13.8 ± 0.5 | [1,3] shift of a group |
| C=C=O.C[SiH](C)Cl | +33.1 ± 0.5 | loss of ketene |
| C[Si](C)(Cl)/C=C\O | +6.5 ± 0.5 | [1,3] hydrogen shift |
| C=CO.C=[Si](C)Cl | +68.0 ± 0.5 |  |
| C=[Si](C)CC=O.Cl | +81.1 ± 0.5 | loss of hydrogen chloride |

---

C=C(C)CC(=C)C(=O)C(O)=S

| product | reaction energy (kcal/mol) | kind |
|---|---|---|
| C=C(C)CC(C)=C=O.O=C=S | -7.9 ± 0.8 |  |
| C[C@@]12CC[C@]1(C(=O)C(O)=S)C2 | +5.0 ± 0.8 |  |
| C=C1CC/C(=C(\O)C(O)=S)C1 | -14.1 ± 0.8 |  |

---

NC(=C=S)C1C=CCC1

| product | reaction energy (kcal/mol) | kind |
|---|---|---|
| NC#CSC1C=CCC1 | +10.0 ± 0.6 | [3,3] sigmatropic shift |
| N[C@@]1(C=S)[C@@H]2C=CC[C@@H]21 | -1.4 ± 0.6 |  |
| N=C1C(=S)[C@@H]2CCC[C@H]12 | -12.5 ± 0.6 |  |
| N=C(C=S)C1C=CCC1 | -11.2 ± 0.6 | [1,3] hydrogen shift |
| C1=CCCC1.N=C=C=S | +38.2 ± 2.1 |  |

---

C=C=C(O)OC.O=C(O)OCS

| product | reaction energy (kcal/mol) | kind |
|---|---|---|
| C=C=C=O.CO.O=C(O)OCS | +14.2 ± 0.8 | loss of methanol |
| C=C(CS)C(=O)OC.O=C(O)O | -55.5 ± 0.8 |  |

---

C/C=C(/N)CCl.COC1SS1

| product | reaction energy (kcal/mol) | kind |
|---|---|---|
| C=CC(=[NH2+])CCl.COC([S-])S | +37.0 ± 2.1 |  |
| CC(C)C(N)(CCl)OC1SS1 | -27.4 ± 0.8 |  |
| C[C@@H](OC1SS1)[C@](C)(N)CCl | -27.1 ± 0.8 |  |

---

C=C/C=C(\N)C(N)OC

| product | reaction energy (kcal/mol) | kind |
|---|---|---|
| C/C=C\C(=N)C(N)OC | +2.1 ± 0.6 | [1,5] hydrogen shift |
| C=CC/C(N)=C/N.C=O | +19.9 ± 0.6 | loss of formaldehyde |
| C=C/C=C(\N)C=N.CO | +11.5 ± 0.6 | loss of methanol |
| CO[C@@H](N)[C@@]1(N)C=CC1 | +15.7 ± 0.6 | ring closure (ring of 4) |